Computed reactions, easiest found (gas phase, no zero-point energy; relative to separate molecules; machine-learned potential, ±2 kcal/mol)

reaction, reaction energy, barrier (kcal/mol)
O/C=N/O.O=NC(=O)CS -> O=N[C@H](O)[C@@](O)(CS)N=O | -2.1 | 28.7
O/C=N/O.O=NC(=O)CS -> O=NC(O)(CS)O/N=C/O | -18.2 | 34.4